Calculated reactions (gas phase, no zero-point energy; products apart; closed-shell steps only; ±0.02 eV)

CC(=[S:1])[CH2:2]c1ccccc1>>C/C([SH:1])=[CH:2]/c1ccccc1
broken C2–H3; formed S1–H3
Ea = 2.79 eV; ΔE = 0.04 eV

CC(=S)C[c:1]1[cH:2][cH:3]cc[cH:4]1>>CC(=S)C[C@:1]12[C@@H:2]3[C@H:3]1C=C[C@H:4]23
formed C1–C3, C2–C4
Ea = 4.43 eV; ΔE = 3.15 eV

---

CS(=O)(=O)[CH2:2][C:1](=S)[Br:3]>>CS(=O)(=O)[CH:2]=[C:1]=S.[BrH:3]
broken C1–Br3, C2–H4; formed Br3–H4
Ea = 1.79 eV; ΔE = 0.92 eV

CS(=O)(=O)[CH2:1]C(Br)=[S:2]>>CS(=O)(=O)/[CH:1]=C(/Br)[SH:2]
broken C1–H3; formed S2–H3
Ea = 2.25 eV; ΔE = 0.18 eV

CS(=O)([CH2:1]C(=S)Br)=[O:2]>>CS(=O)(=[CH:1]C(=S)Br)[OH:2]
broken C1–H3; formed O2–H3
Ea = 2.39 eV; ΔE = 1.29 eV

O=S(CC(=S)Br)([CH3:1])=[O:2]>>O=S(CC(=S)Br)(=[CH2:1])[OH:2]
broken C1–H3; formed O2–H3
Ea = 2.77 eV; ΔE = 1.98 eV

O=S(C[C:1](Br)=[S:2])([CH3:3])=[O:4]>>O=S1(=[CH2:3])C[CH:1](Br)[S:2][O:4]1
broken C3–H5; formed C1–H5, S2–O4
Ea = 4.07 eV; ΔE = 2.25 eV